Lowest calculated barriers found (gas phase, electronic energies; reactants and products apart; closed-shell steps only; from a machine-learned potential)

CCOC(=O)C#CC=N

| product | barrier (kJ/mol) | reaction energy (kJ/mol) | kind |
|---|---|---|---|
| C=C.N=CC#CC(=O)O | 220 ± 3 | 80 ± 3 | loss of ethylene |
| CCOC(O)=C=C=C=N | 286 ± 3 | 157 ± 3 | [1,5] hydrogen shift |
| C#CC(=O)OCC.C#N | 407 ± 3 | 44 ± 3 | loss of hydrogen cyanide |


CC(CCl)C1=CON1F

| product | barrier (kJ/mol) | reaction energy (kJ/mol) | kind |
|---|---|---|---|
| CC(CCl)/C(C=O)=N\F | 41 ± 3 | -251 ± 3 | ring opening |
| C[C@@H](CCl)C1=NO[C@@H]1F | 154 ± 3 | -225 ± 3 | [1,3] shift of a group |
| C[C@@H](CCl)C1=NO[C@H]1F | 155 ± 3 | -226 ± 3 | [1,3] shift of a group |


C=C(C)NCF.ClC1C=CC1

| product | barrier (kJ/mol) | reaction energy (kJ/mol) | kind |
|---|---|---|---|
| C/C(C[C@@H]1CC[C@H]1Cl)=N\CF | 122 ± 3 | -128 ± 3 | addition |
| C/C(C[C@H]1C[C@H](Cl)C1)=N\CF | 125 ± 3 | -117 ± 3 | addition |
| C[C@@H](C[C@@H]1C=C(Cl)C1)NCF | 161 ± 9 | -91 ± 3 | addition |


C=C=S.CPOCF

| product | barrier (kJ/mol) | reaction energy (kJ/mol) | kind |
|---|---|---|---|
| C=CSP(C)OCF | 84 ± 2 | -171 ± 2 | addition |
| CPOC(F)CC=S | 209 ± 2 | -115 ± 2 | addition |


CC1C/C1=C\C#N

| product | barrier (kJ/mol) | reaction energy (kJ/mol) | kind |
|---|---|---|---|
| C/C=C1\C=C=NC1 | 264 ± 9 | 190 ± 9 | [1,5] shift of a group |


CNC(C)(S)C=O

| product | barrier (kJ/mol) | reaction energy (kJ/mol) | kind |
|---|---|---|---|
| C[NH2+]C(C)([S-])C=O | 100 ± 2 | 41 ± 2 | [1,3] hydrogen shift |
| CN[C@@]1(C)S[C@@H]1O | 164 ± 2 | 28 ± 2 |  |
| CNC(C)=S.[C-]#[O+].[H][H] | 241 ± 2 | 56 ± 2 |  |
| C/C(S)=C\O.C=N | 262 ± 2 | 105 ± 2 |  |


CC1OBCCCS1

| product | barrier (kJ/mol) | reaction energy (kJ/mol) | kind |
|---|---|---|---|
| CC1=[S+]CCC[BH2-]O1 | 182 ± 2 | 141 ± 2 | hydrogen shift |
| BOC(C)SCC=C | 204 ± 2 | 123 ± 2 |  |
| C=CSCCCBO | 258 ± 2 | 43 ± 2 |  |
| C=CCBOC(C)S | 333 ± 3 | 77 ± 2 |  |
| CCCB1OC(C)S1 | 364 ± 3 | -69 ± 2 |  |
| C[C@@H]1CBO[C@@H](C)S1 | 365 ± 2 | -14 ± 2 |  |


Cn1cccn1

| product | barrier (kJ/mol) | reaction energy (kJ/mol) | kind |
|---|---|---|---|
| CC1C=CN=N1 | 275 ± 2 | 95 ± 2 | [1,5] shift of a group |
| Cn1cc[c-][nH+]1 | 344 ± 2 | 212 ± 2 | [1,2] hydrogen shift |
| C/N=C/C=C=N | 391 ± 2 | 114 ± 2 |  |